Easiest reactions found, calculated (gas phase, electronic energies; relative to the pair in contact; products in contact; closed-shell steps only; from a machine-learned potential)

From C#CC.[Br-]

| product | reaction energy (kcal/mol) | barrier (kcal/mol) | kind |
|---|---|---|---|
| CBr.[C-]#C | +61.9 ± 0.3 | 64.3 ± 0.3 | substitution at carbon |


From C#COC(F)(F)F.[Br-]

| product | reaction energy (kcal/mol) | barrier (kcal/mol) | kind |
|---|---|---|---|
| FC(F)(F)O/[C-]=C\Br | +11.0 ± 0.6 | 13.8 ± 0.6 | addition |
| C#CBr.[O-]C(F)(F)F | +8.4 ± 0.6 | 32.9 ± 0.6 | substitution at carbon |
| C#C[O-].FC(F)(F)Br | +27.0 ± 0.6 | 48.6 ± 0.6 | substitution at carbon |


From C#CCC#C.[Br-]

| product | reaction energy (kcal/mol) | barrier (kcal/mol) | kind |
|---|---|---|---|
| C#CC=C=C.[Br-] | -3.7 ± 0.4 | 41.6 ± 0.4 | hydrogen shift, carried by another molecule |
| C#CCBr.[C-]#C | +62.2 ± 0.6 | 65.3 ± 0.5 | substitution at carbon |
| C=C=CBr.[C-]#C | +61.6 ± 0.6 | 70.0 ± 0.5 |  |
| C#CC(=[CH-])CBr | +38.1 ± 0.6 | 78.3 ± 0.5 |  |


From C#CC(C)(C)C.[Cl-]

| product | reaction energy (kcal/mol) | barrier (kcal/mol) | kind |
|---|---|---|---|
| CC(C)(C)/[C-]=C/Cl | +42.8 ± 0.6 | 44.1 ± 0.6 | addition |
| C#C[C-](C)C.CCl | +65.1 ± 0.6 | 70.7 ± 0.6 | substitution at carbon |
| CC(C)(C)Cl.[C-]#C | +56.5 ± 0.5 | 114.2 ± 0.6 | substitution at carbon |


From C#Cc1ccccc1.[Cl-]

| product | reaction energy (kcal/mol) | barrier (kcal/mol) | kind |
|---|---|---|---|
| Cl/C=[C-]/c1ccccc1 | +30.1 ± 0.6 | 31.4 ± 0.7 | addition |
| [CH-]=C1[C@@H]2C=CC=C[C@]12Cl | +91.5 ± 0.6 | 92.2 ± 0.6 |  |


From C#CS.[Cl-]

| product | reaction energy (kcal/mol) | barrier (kcal/mol) | kind |
|---|---|---|---|
| C=C=S.[Cl-] | -8.6 ± 0.3 | 6.0 ± 0.3 | hydrogen shift, carried by another molecule |